Isomers, calculated energies in kJ/mol (gas phase, electronic energies; best shapes found; ±2 kJ/mol)

C/N=C(\N)CNO  0
CN/C(N)=C/NO  32
CNC1(N)CNO1  64